Calculated relative energies of isomers, kcal/mol (gas phase, electronic energies; best shapes found; from a machine-learned potential)

FC1=NCCC1S < FC1=CCCN1S < FC1=[N+](S)[CH-]CC1
0.0, 22.8 ± 0.5, 59.8 ± 0.5

---

CN[C@@]1(C)C=C(C)O[C@H]1C < C=CC(C)(CC(C)=O)NC < C=C1CC(C)(NC)CCO1 < C=C(C)OC/C=C(\C)NC < C=CC(C)(CC(=C)O)NC < C=[C-]C(C)(CC(C)=O)[NH2+]C
0.0, 4.5 ± 0.7, 5.5 ± 0.7, 16.2 ± 0.7, 16.3 ± 0.7, 63.3 ± 0.7

---

OC(Br)c1ccco1 < C=C=C(C=O)C(O)Br < O=CCC#CC(O)Br < O/C=C/C#CC(O)Br < O=C[C@@H]1C=C1[C@@H](O)Br < OC(Br)C1=C=CCO1 < OC(Br)=C=C1CC1O
0.0, 25.9 ± 0.6, 35.4 ± 0.6, 38.7 ± 0.6, 48.4 ± 0.6, 63.0 ± 0.6, 64.6 ± 0.6

---

CO/N=C1/N[C@@H]2C[C@]2(C)O1 < C=C(C)/C=[NH+]\C([O-])=N\OC < C=C1CC1N/C(O)=N/OC < CONC(=O)NC1C=C1C < CON=C=N[C@@H]1C[C@]1(C)O
0.0, 10.2 ± 0.7, 14.3 ± 0.7, 15.3 ± 0.7, 22.1 ± 0.7

---

C#CC(F)C1=C[SiH]=CC1=O < C#CC(F)C#C[SiH2]C=C=O < O=C=C[SiH2]C#CC1(F)C=C1 < C#CC1(F)C=C1[SiH2]C=C=O < C#CC(F)C#C[SiH-]CC#[O+]
0.0, 3.7 ± 0.7, 10.5 ± 0.7, 13.8 ± 0.7, 42.3 ± 0.7

---

CNC1=C(N=O)C(F)C1 < C/N=C(C)\C(=C\F)N=O < C=C(NC)/C(=C/F)N=O < C=[NH+]C(=C)/C(CF)=N\[O-] < C/[NH+]=C1/CO[N-]/C1=C\F
0.0, 7.7 ± 0.6, 8.4 ± 0.6, 30.5 ± 2.1, 32.8 ± 2.1